Computed reactions, easiest found (gas phase, no zero-point energy; products apart; closed-shell steps only; machine-learned potential)

CC(=C=CO)C(N)CN
→ CC#CCO.N=CCN: reaction energy 22 ± 1 kcal/mol, barrier 54 ± 1 kcal/mol
→ CC1=C[C@@H](O)N[C@@H]1CN: reaction energy -31 ± 1 kcal/mol, barrier 78 ± 1 kcal/mol

CC[C@@H](O)[C@H](N)[C@@H](C)N
→ CCC(O)/C=C(/C)N.N: reaction energy 12 ± 1 kcal/mol, barrier 69 ± 1 kcal/mol  (loss of ammonia)
→ C/C=C/[C@H](N)[C@@H](C)N.O: reaction energy 17 ± 1 kcal/mol, barrier 78 ± 1 kcal/mol  (loss of water)
→ CC=N.CCC(O)CN: reaction energy 22 ± 1 kcal/mol, barrier 110 ± 1 kcal/mol
→ C/C(N)=C\N.CCCO: reaction energy 27 ± 1 kcal/mol, barrier 117 ± 1 kcal/mol

CC(C)[C@@](C)(S)[C@H](C)N
→ C=C(C(C)C)C(C)N.S: reaction energy 19 ± 1 kcal/mol, barrier 60 ± 1 kcal/mol  (loss of hydrogen sulfide)
→ CC(=S)C(C)C.CCN: reaction energy 18 ± 1 kcal/mol, barrier 70 ± 1 kcal/mol
→ CC(=S)C(C)N.CCC: reaction energy 16 ± 1 kcal/mol, barrier 71 ± 1 kcal/mol
→ C.CC(C)C(=S)C(C)N: reaction energy 12 ± 1 kcal/mol, barrier 86 ± 2 kcal/mol  (loss of methane)
→ C=CN.CC(C)C(C)S: reaction energy 20 ± 1 kcal/mol, barrier 92 ± 2 kcal/mol
→ CC(C)C(C)S.CC=N: reaction energy 17 ± 1 kcal/mol, barrier 97 ± 1 kcal/mol

CCC1(CC)COCC1=O
→ CCC1(CC)COC=C1O: reaction energy 13 ± 1 kcal/mol, barrier 81 ± 1 kcal/mol  ([1,3] hydrogen shift)
→ CCC(CC)COC=C=O: reaction energy 33 ± 1 kcal/mol, barrier 81 ± 1 kcal/mol
→ CCC(C)(CC)C(=O)C=O: reaction energy 3 ± 1 kcal/mol, barrier 83 ± 2 kcal/mol
→ C=C(O)C(C=O)(CC)CC: reaction energy 8 ± 1 kcal/mol, barrier 90 ± 2 kcal/mol